Calculated relative energies of isomers, eV (electronic energies, gas phase; best shapes found; from a machine-learned potential)

| isomer | energy |
|---|---|
| CNC#CC(S)(C=O)COC | 0.00 |
| CN[C][C@H]1S[C@@]1(C=O)COC | 0.07 ± 0.03 |
| CN[C][C@H]1S[C@]1(C=O)COC | 0.17 ± 0.03 |

---

| isomer | energy |
|---|---|
| NC1OCC=C1C=O | 0.00 |
| C=CC(N)(C=O)C=O | 0.34 ± 0.02 |
| CC1NC1(C=O)C=O | 0.47 ± 0.02 |
| C=C[C@]1(C=O)N[C@H]1O | 0.84 ± 0.02 |

---

| isomer | energy |
|---|---|
| CN[C@@H]1CP[C@](C)(C(C)=O)C1 | 0.00 |
| C=C(O)[C@]1(C)C[C@H](NC)CP1 | 0.44 ± 0.03 |
| C=C(O)C(C)(C/C=N/C)PC | 0.99 ± 0.03 |
| CN[C@H](CP)C[C@@]1(C)CC1=O | 2.06 ± 0.03 |

---

| isomer | energy |
|---|---|
| C=C(C)CS/N=C(\N)C=S | 0.00 |
| C=C1CSNC(N)(C=S)C1 | 0.16 ± 0.09 |
| C=C(C)CC(N)(C=S)N=S | 1.50 ± 0.09 |